Computed reactions and their energies (electronic energies, gas phase; from a machine-learned potential, ±0.5 kcal/mol)

# C[C@H]1BN[C@@]1(C)F
1. CC1=[NH+][BH-](F)C1C; reaction energy -18.9 kcal/mol
2. BNC(C)(F)C=C; reaction energy 6.7 kcal/mol
3. B=NC(C)(F)CC; reaction energy 3.0 kcal/mol